Calculated barriers (electronic energies, gas phase; closed-shell steps only; machine-learned potential)

reaction, barrier (kcal/mol)
C[C@@H]1C=CS[C@]1(Cl)SS>>C[C@@H]1C[C@@H]2SS[C@@]1(Cl)S2,31 ± 1
C[C@@H]1C=CS[C@]1(Cl)SS>>Cc1ccsc1SS.Cl,33 ± 1
C[C@@H]1C=CS[C@]1(Cl)SS>>C[C@@H]1C=CSS[C@@]1(S)Cl,50 ± 1
C[C@@H]1C=CS[C@]1(Cl)SS>>C[C@@H]1[C@H](C=S)[C@]1(Cl)SS,53 ± 2
[SiH3]C1(Br)COP(Cl)C1>>ClP1CC([SiH2]Br)CO1,44 ± 1
[SiH3]C1(Br)COP(Cl)C1>>Br.[SiH3]C1=CP(Cl)OC1,48 ± 1
[SiH3]C1(Br)COP(Cl)C1>>Br.[SiH3]C1=COP(Cl)C1,52 ± 1
[SiH3]C1(Br)COP(Cl)C1>>Cl.[SiH3]C1(Br)C=POC1,54 ± 1
[SiH3]C1(Br)COP(Cl)C1>>[SiH3][C@@H]1CP(Cl)O[C@@H]1Br,55 ± 1
[SiH3]C1(Br)COP(Cl)C1>>[SiH3][C@@H]1COP(Cl)[C@@H]1Br,70 ± 1
C/C=C(/C)OC(=S)CC>>C=C[C@@]1(C)O[C@]1(S)CC,49 ± 1
C/C=C(/C)OC(=S)CC>>C=CC(C)=O.CCC=S,56 ± 1
C/C=C(/C)OC(=S)CC>>C=C=CC.CCC(=O)S,57 ± 1
C/C=C(/C)OC(=S)CC>>CC=C=S.CCC(C)=O,62 ± 1
C/C=C(/C)OC(=S)CC>>C=C1O[C@@H](CC)S[C@H]1C,69 ± 1
O=C(O)NB(O)O>>N=C(O)OB(O)O,33 ± 1
O=C(O)NB(O)O>>N=C=O.OB(O)O,45 ± 1
O=C(O)NB(O)O>>NB(O)O.O=C=O,54 ± 1
O=C(O)NB(O)O>>OB(O)N=C(O)O,58 ± 1
O=C(O)NB(O)O>>O.O=C=NB(O)O,64 ± 1
O=CN(C(=O)O)c1ccncc1>>O/C=N/c1ccncc1.O=C=O,12 ± 1
O=CN(C(=O)O)c1ccncc1>>O=C/N=C1\C=CN=CC1.O=C=O,49 ± 1
O=CN(C(=O)O)c1ccncc1>>O=C=Nc1ccncc1.O=CO,80 ± 1
O=CN(C(=O)O)c1ccncc1>>O=C=NC(=O)O.c1ccncc1,104 ± 1
O=CC1(N=C=S)NO1>>N#CSNC(=O)C=O,44 ± 1
O=CC1(N=C=S)NO1>>N#CSOC(=N)C=O,49 ± 1
O=CC1(N=C=S)NO1>>O=Cc1nc(=S)o[nH]1,50 ± 1
O=CC1(N=C=S)NO1>>O[C@@H]1N2O[C@]12N=C=S,52 ± 2
O=CC1(N=C=S)NO1>>O=Cc1nc(=S)[nH]o1,58 ± 1